Calculated reaction energies (gas phase, electronic energies; relative to separate molecules; products apart, ions in contact; closed-shell steps only; from a machine-learned potential, ±0.6 kcal/mol)

Reactions of CC(C)=C=C=NO

| product | reaction energy (kcal/mol) |
|---|---|
| CC(C)=CC#[N+][O-] | -21.3 |
| CC(C)=C=CN=O | 1.0 |

Reactions of C/C(C#N)=C\N.C=C=NC(=C)C

| product | reaction energy (kcal/mol) |
|---|---|
| C=C1N=C(C)CC(/C(C)=C/N)=N1 | -41.8 |

Reactions of CC(=O)C=[B-](O)O

| product | reaction energy (kcal/mol) |
|---|---|
| C=C(O)C=[B-](O)O | 32.1 |
| C=C(C)O.O=B[O-] | -0.1 |
| C=C([O-])CB(O)O | 10.1 |

Reactions of CCC(S)CO.ON=C=C=C=S

| product | reaction energy (kcal/mol) |
|---|---|
| CCC(CO)SC(S)=C=C=NO | -15.9 |
| CCC(S)COC(S)=C=C=NO | -9.2 |
| CCC(S)COC(=S)C=C=NO | -32.9 |
| OCC(S)CC/C(C#CS)=N\O | -26.5 |

Reactions of C=CN(C)C1(S)CC1

| product | reaction energy (kcal/mol) |
|---|---|
| C/C=[N+](/C)C1([S-])CC1 | 18.5 |
| C=C[NH+](C)C1([S-])CC1 | 29.8 |
| C/C=[N+](\C)C1([S-])CC1 | 20.1 |
| C=CN(C)C1=CC1.S | 42.6 |
| C[N+]1=C(S)CCC[CH-]1 | 2.1 |
| CN1CCSC12CC2 | -11.2 |

Reactions of CN1CCC(O)(P)C1=N

| product | reaction energy (kcal/mol) |
|---|---|
| CN1CCC(=P)C1=N.O | 10.5 |
| CNCCC(O)(P)C#N | 17.4 |
| CN1CC=C(P)C1=N.O | 10.6 |
| CN1CCC(=O)C1=N.P | 12.2 |
| CCN(C)C(=N)C(=O)P | 12.6 |